Computed reactions and their energies (gas phase, no zero-point energy; reactants and products apart; closed-shell steps only; from a machine-learned potential)

product, reaction energy (kcal/mol)

C=C1CCOC(C)N1
CC1=NC(C)OCC1	-7.3 ± 0.6  ([1,3] hydrogen shift)
C=COCCC(C)=N	13.4 ± 0.6
C=C(CCO)/N=C/C	10.2 ± 0.6
C=CC(=C)NC(C)O	7.0 ± 0.6
C=COCCC(=C)N	16.6 ± 0.6
C.C=C1CCOC=N1	9.8 ± 0.6  (loss of methane)
C=C(CC)NC(C)=O	-16.3 ± 0.6

* * *

CS/C(=C\C(C)F)NCO
C=O.CSC(=N)CC(C)F	9.6 ± 0.7  (loss of formaldehyde)
C/C=C/C(F)(NCO)SC	-0.6 ± 0.7  ([1,3] shift of a group)
C=O.CS/C(N)=C\C(C)F	17.3 ± 0.7  (loss of formaldehyde)
CS/C(CC(C)F)=N\CO	-5.6 ± 0.7  ([1,3] hydrogen shift)
C=N/C(=C/C(C)F)SC.O	14.3 ± 0.7  (loss of water)
CC(F)C=C=NCO.CS	29.9 ± 0.7  (loss of methanethiol)

* * *

C=C(SC(C)F)C(C)(C)CN
C=CF.CC(=S)C(C)(C)CN	21.2 ± 0.8
C[C@@H](F)S[C@H]1CNCC1(C)C	-10.3 ± 0.8
C=CSC(=C)C(C)(C)CN.F	17.6 ± 0.8  (loss of hydrogen fluoride)
CC(F)CC(=S)C(C)(C)CN	-5.8 ± 0.8  ([1,3] shift of a group)
C=C(SC(F)CN)C(C)(C)C	0.4 ± 0.8

* * *

C[C@@]1(O/C(O)=C/CO)N[C@@H]1Br
C=CC(=O)O[C@]1(C)N[C@@H]1Br.O	-11.4 ± 0.8  (loss of water)
CC1=NC1Br.O=C(O)CCO	-9.2 ± 0.8
CC(Br)(C=N)O/C(O)=C/CO	-14.1 ± 0.8
Br.CC1(O/C(O)=C/CO)C=N1	25.1 ± 0.8  (loss of hydrogen bromide)
C=C1NC1Br.O=C(O)CCO	1.3 ± 0.8
C[C@@]1(O)N[C@@H]1Br.O=C=CCO	12.0 ± 0.8
CC1=NC1Br.OCC=C(O)O	14.8 ± 0.8

* * *

C#CCCC#N.O=C=CNS
N#CCC/C=C/C(=O)/C=N\S	-51.6 ± 0.8  (addition)
N#CCC=C=CC(C=O)NS	-29.5 ± 0.8  (addition)

* * *

C=C=C=C1C=CCC1O
C=CC#C/C=C\CC=O	1.1 ± 0.4
C=C1C=C2C=CCC2O1	-28.5 ± 0.4